[1,3] hydrogen shift, calculated (gas phase, electronic energies; closed-shell steps only; machine-learned potential, ±0.5 kcal/mol)

barrier, reaction energy in kcal/mol
C[BH-](C)/[NH+]=C/P(C)C → CB(C)NCP(C)C: 25.0, -36.2
NC1=CNN1 → [NH-]C1=CN[NH2+]1: 72.8, 37.2
CS(=O)CCC=O → CS(=O)C/C=C/O: 69.5, 7.7
CC(C)(C)N=C=CC=[SH+] → CC(C)(C)[N+]#CCC=S: 57.4, 10.7
OC1=NN=CC1 → O=C1CC=NN1: 42.7, -14.2
CS(=O)CCCC(=O)O → C[S+](O)[CH-]CCC(=O)O: 51.4, 28.7